Computed reactions, easiest found (gas phase, electronic energies; relative to separate molecules; products apart, ions in contact; closed-shell steps only; machine-learned potential)

CC(=O)OC(=O)CCC#N.CN(C)C

| product | barrier (eV) | reaction energy (eV) |
|---|---|---|
| CC(=O)O/C([O-])=C/CC#N.C[NH+](C)C | 4.07 ± 0.10 | 0.20 ± 0.04 |

CC(=O)OC(=O)COC(F)(F)F.CN(C)C

| product | barrier (eV) | reaction energy (eV) |
|---|---|---|
| CN(C)C(=O)COC(F)(F)F.COC(C)=O | 2.71 ± 0.05 | -0.49 ± 0.05 |

CC(=O)OC(=O)CC=O.CP(C)C

| product | barrier (eV) | reaction energy (eV) |
|---|---|---|
| CC(=O)O.CP(C)CC(=O)CC=O | 2.97 ± 0.04 | -0.12 ± 0.04 |
| CP(C)CC(C)(O)OC(=O)CC=O | 3.55 ± 0.04 | -0.45 ± 0.04 |
| CC(=O)OC(C)(CC=O)OP(C)C | 3.69 ± 0.04 | -0.73 ± 0.04 |